Calculated reactions (electronic energies, gas phase)

Reactant: C=CC(S/C=C\C1CC1)c1ccc(F)cc1
Product: C=C/C=C1/C=CC(F)=C[C@H]1[C@@H](C=S)C1CC1
Barrier: 41.1 ± 1.1 kcal/mol

* * *

Reactant: C=CC(S/C=C/C#N)c1ccc(N)cc1
Product: C/C=C/c1ccc(N)cc1.N#CC=C=S
Barrier: 38.1 ± 1.1 kcal/mol

* * *

Reactant: C=CC(CF)S/C=C/CC#N
Product: N#CCC(C=S)C/C=C/CF
Barrier: 25.0 ± 0.8 kcal/mol

Reactant: C=CC(CF)S/C=C/CC#N
Product: C/C=C\CF.N#CCC=C=S
Barrier: 48.4 ± 0.8 kcal/mol

Reactant: C=CC(CF)S/C=C/CC#N
Product: C=C/C=C\F.N#CCCC=S
Barrier: 52.8 ± 0.8 kcal/mol

Reactant: C=CC(CF)S/C=C/CC#N
Product: N#CC/C=C/SC/C=C\CF
Barrier: 57.7 ± 2.1 kcal/mol

Reactant: C=CC(CF)S/C=C/CC#N
Product: C#CSC(C=C)CF.C=C=N
Barrier: 82.4 ± 0.8 kcal/mol

Reactant: C=CC(CF)S/C=C/CC#N
Product: N#CCC[C@H]1C=C[C@@H](CF)S1
Barrier: 96.1 ± 0.8 kcal/mol

* * *

Reactant: C=CC(S/C=C/C(C)=O)C(=O)O
Product: CC(=O)C(C=S)C/C=C/C(=O)O
Barrier: 28.6 ± 0.8 kcal/mol

Reactant: C=CC(S/C=C/C(C)=O)C(=O)O
Product: C/C=C/S/C=C/C(C)=O.O=C=O
Barrier: 45.6 ± 0.8 kcal/mol

Reactant: C=CC(S/C=C/C(C)=O)C(=O)O
Product: C=CC(S/C=C/C(C)=O)=C(O)O
Barrier: 69.3 ± 0.8 kcal/mol

Reactant: C=CC(S/C=C/C(C)=O)C(=O)O
Product: C=CCS/C=C/C(C)=O.O=C=O
Barrier: 75.7 ± 0.8 kcal/mol

Reactant: C=CC(S/C=C/C(C)=O)C(=O)O
Product: C/C=C(/S/C=C/C(C)=O)C(=O)O
Barrier: 77.1 ± 0.8 kcal/mol

Reactant: C=CC(S/C=C/C(C)=O)C(=O)O
Product: CC(=O)/C=C/SC1CCOC1=O
Barrier: 77.3 ± 0.8 kcal/mol

Reactant: C=CC(S/C=C/C(C)=O)C(=O)O
Product: CC(=O)/C=C/SC1=C(O)OCC1
Barrier: 104.7 ± 0.9 kcal/mol

* * *

Reactant: C=CC/C=C/SCC=C
Product: C=CCC(C=S)CC=C
Barrier: 25.9 ± 0.7 kcal/mol

Reactant: C=CC/C=C/SCC=C
Product: C=CC.C=CCC=C=S
Barrier: 46.9 ± 0.6 kcal/mol

Reactant: C=CC/C=C/SCC=C
Product: C=CCS[C@H]1C[C@@H]2C[C@@H]21
Barrier: 67.3 ± 2.1 kcal/mol

Reactant: C=CC/C=C/SCC=C
Product: C#C.C=CCSCC=C
Barrier: 74.9 ± 0.7 kcal/mol

* * *

Reactant: C=CC(S/C=C\C(N)=O)c1ccc(Cl)cc1
Product: NC(=O)C(C=S)C/C=C/c1ccc(Cl)cc1
Barrier: 27.0 ± 1.1 kcal/mol

Reactant: C=CC(S/C=C\C(N)=O)c1ccc(Cl)cc1
Product: C=C[C@H]1S[C@@H]2[C@H](C(N)=O)[C@@H]3C=C1[C@H]2C=C3Cl
Barrier: 47.6 ± 1.1 kcal/mol

* * *

Reactant: C=CC(S/C=C/C(=C)C)C(F)(F)F
Product: C=C(C)C(C=S)C/C=C/C(F)(F)F
Barrier: 25.8 ± 0.9 kcal/mol

Reactant: C=CC(S/C=C/C(=C)C)C(F)(F)F
Product: C=C[C@H](S[C@@H]1C=C(C)C1)C(F)(F)F
Barrier: 40.7 ± 0.9 kcal/mol

* * *

Reactant: C=CC(OC(C)=O)S/C=C\SC
Product: CSC(C=S)C/C=C/OC(C)=O
Barrier: 30.5 ± 0.8 kcal/mol

* * *

Reactant: C=CC(S/C=C/C1CC1)C(=O)O
Product: O=C(O)/C=C/CC(C=S)C1CC1
Barrier: 21.9 ± 0.8 kcal/mol

Reactant: C=CC(S/C=C/C1CC1)C(=O)O
Product: O=C(O)/C=C\CC(C=S)C1CC1
Barrier: 26.8 ± 0.8 kcal/mol

Reactant: C=CC(S/C=C/C1CC1)C(=O)O
Product: C/C=C\C(=O)O.S=C=CC1CC1
Barrier: 46.4 ± 0.8 kcal/mol

Reactant: C=CC(S/C=C/C1CC1)C(=O)O
Product: C=C=CC(=O)O.S=CCC1CC1
Barrier: 56.1 ± 0.8 kcal/mol

Reactant: C=CC(S/C=C/C1CC1)C(=O)O
Product: C=C[C@H]1S[C@H](CC2CC2)OC1=O
Barrier: 57.1 ± 0.8 kcal/mol

Reactant: C=CC(S/C=C/C1CC1)C(=O)O
Product: C=C/C=C\CSC(C=C)C(=O)O
Barrier: 59.0 ± 0.8 kcal/mol

Reactant: C=CC(S/C=C/C1CC1)C(=O)O
Product: C=C[C@H]1SC[C@H](C2CC2)OC1=O
Barrier: 61.9 ± 0.8 kcal/mol

Reactant: C=CC(S/C=C/C1CC1)C(=O)O
Product: O=C1OCCC1S/C=C/C1CC1
Barrier: 77.1 ± 0.8 kcal/mol

* * *

Reactant: C=CC(C=O)S/C=C/C#CC
Product: CC#CC(C=S)C/C=C/C=O
Barrier: 23.1 ± 0.8 kcal/mol

Reactant: C=CC(C=O)S/C=C/C#CC
Product: C=C/C(C[O-])=[S+]/C=C/C#CC
Barrier: 59.2 ± 0.8 kcal/mol

Reactant: C=CC(C=O)S/C=C/C#CC
Product: C=C=C=CCSC(C=C)C=O
Barrier: 77.7 ± 0.8 kcal/mol

Reactant: C=CC(C=O)S/C=C/C#CC
Product: CC#C/C=C/S/C(C=O)=C\C
Barrier: 81.9 ± 0.8 kcal/mol

* * *

Reactant: C=CC(S/C=C/COC)C(N)=O
Product: COCC(C=S)C/C=C/C(N)=O
Barrier: 23.1 ± 0.8 kcal/mol

Reactant: C=CC(S/C=C/COC)C(N)=O
Product: C=CCSC(C=C)C(N)=O.C=O
Barrier: 54.6 ± 0.8 kcal/mol

Reactant: C=CC(S/C=C/COC)C(N)=O
Product: COC/C=C/SC1CCNC1=O
Barrier: 84.1 ± 0.8 kcal/mol

* * *

Reactant: C=CSC(C=C)Cc1ccccc1
Product: S=CCC/C=C\Cc1ccccc1
Barrier: 30.3 ± 0.9 kcal/mol

Reactant: C=CSC(C=C)Cc1ccccc1
Product: C=C=CCc1ccccc1.CC=S
Barrier: 58.5 ± 0.9 kcal/mol

Reactant: C=CSC(C=C)Cc1ccccc1
Product: C=CSC(=C)C=C.c1ccccc1
Barrier: 84.9 ± 2.2 kcal/mol